Calculated relative energies of isomers, kJ/mol (gas phase, electronic energies; best shapes found; ±2 kJ/mol)

| isomer | energy |
|---|---|
| CN(CCO)S#N | 0 |
| CN1CCONS1 | 57 |
| C=CN(C)SNO | 66 |
| CN1CCO[NH+]1[S-] | 163 |

| isomer | energy |
|---|---|
| CN[Si@]1(O)CCC[C@@H]1C=S | 0 |
| CN[Si@]1(O)CCC[C@H]1C=S | 3 |
| CN[Si]1(O)CCC/C1=C/S | 10 |
| CCC/C(=C/S)[Si](=O)NC | 107 |
| CCCC(=C/S)/[Si](O)=N/C | 159 |

| isomer | energy |
|---|---|
| OC/C(O)=C1/CC=CCC1Br | 0 |
| O=C(CO)[C@]12CC[C@H]1C[C@H]2Br | 67 |
| O[C@]1([C@]23CC[C@H]2C[C@H]3Br)CO1 | 145 |

| isomer | energy |
|---|---|
| CC(C)[C@H](Cl)[C@@]1(C)COCS1 | 0 |
| CC(C)[C@]1(Cl)COC[C@]1(C)S | 22 |
| CC(C)[C@H](Cl)[C@@]1(C)CO[C@@H]1S | 66 |
| C/C(COCS)=C(/Cl)C(C)C | 72 |

| isomer | energy |
|---|---|
| C#CC(=C)C[SiH2]O | 0 |
| C=C1[Si@H]2C[C@]12CO | 184 |
| C#CC1(CO)C[SiH2]1 | 217 |
| OCC1=C=C[SiH2]C1 | 228 |

| isomer | energy |
|---|---|
| C/C(N)=C1/CC1=N | 0 |
| C/C(N)=C1\CC1=N | 1 |
| C=C1[C]NC1(C)N | 88 |
| CC1(N)NC2=C1C2 | 254 |

| isomer | energy |
|---|---|
| CC1CCC/C1=N\O | 0 |
| C=C/C(=N\O)C(C)C | 70 |
| C=C/C(=[NH+]\[O-])C(C)C | 106 |
| C/C=C(\N=O)C(C)C | 125 |
| C=CC(N=O)C(C)C | 149 |

| isomer | energy |
|---|---|
| C=C1C(=O)[C@H]2C[C@@H]1C=N2 | 0 |
| O=C=C1C[C@H]2N=CC[C@@H]12 | 63 |
| C=C1C(=O)[C@H]2C[C@@H]1[C]N2 | 135 |
| C=C1C(O)=C2CC1C=N2 | 285 |

| isomer | energy |
|---|---|
| CS[C@H]1CCO[C@H]1Cl | 0 |
| CSC1(Cl)CCOC1 | 15 |
| CS[C@H]1COC[C@H]1Cl | 24 |
| C=CC(Cl)(CO)SC | 56 |

| isomer | energy |
|---|---|
| CNC=C=C=C[SiH2]F | 0 |
| C/N=C/C=C=C(F)[SiH3] | 206 |
| C/N=C/C#CC(F)[SiH3] | 233 |
| CNC=C=C=C(F)[SiH3] | 250 |